Calculated reactions, lowest barriers found (gas phase, no zero-point energy; products apart)

reaction, barrier, reaction energy (kJ/mol)
C#CC(=C)C(C)(O)/C=C/N>>C=C=C=C.CC(=O)/C=C/N,208 ± 3,61 ± 3
C#CC(=C)C(C)(O)/C=C/N>>C#C[C@]1(C)[C@@H](C=N)[C@]1(C)O,229 ± 3,24 ± 3
C#CC(=C)C(C)(O)/C=C/N>>C[C@]1(O)C2=C=C[C@@H](N)[C@H]1C2,245 ± 3,132 ± 3
C#CC(=C)C(C)(O)/C=C/N>>C[C@]1(O)C2=C=C[C@H](N)[C@@H]1C2,258 ± 3,129 ± 3
C#CC(=C)C(C)(O)/C=C/N>>C#CC=C.CC(=O)/C=C/N,319 ± 3,26 ± 3
C#CC(=C)C(C)(O)/C=C/N>>CC1=C=CC(N)=CC1(C)O,321 ± 3,21 ± 3
C#CC(=C)C(C)(O)/C=C/N>>C#C[C@]1(C)C[C@]1(O)/C=C/N,321 ± 9,35 ± 3
C#CC(=C)C(C)(O)/C=C/N>>CC1=C=COC1(C)/C=C/N,421 ± 3,96 ± 3
[NH2+]=C1CCN=[B-]1P>>C=NB(P)C(=C)N,79 ± 2,-34 ± 2
[NH2+]=C1CCN=[B-]1P>>N/C=C/CN=BP,186 ± 2,-21 ± 2
[NH2+]=C1CCN=[B-]1P>>NC1CC=NB1P,251 ± 2,-37 ± 2
[NH2+]=C1CCN=[B-]1P>>N=C1CCNB1P,296 ± 2,-132 ± 2